Isomers by computed energy, kcal/mol (gas phase, no zero-point energy; best shapes found)

NC1(CCl)C=CCC1=O  0.0
N[C@@]12C=CC[C@]1(O)[C@@H]2Cl  22.4 ± 0.6
C/C=C\[C@]1(N)C(=O)[C@@H]1Cl  47.6 ± 0.6

C=C1NCC(N)C1=S  0.0
C=CC(=S)C(N)C=N  14.0 ± 0.6
C=C[C@@]12N[C@@H]1CNS2  25.3 ± 0.6
C=C=C1SNCC1N  26.6 ± 0.6
CC#CSNCC=N  40.9 ± 0.6
C=C=C(CN)SN=C  44.1 ± 0.6

CC1=NC(F)NO1  0.0
CC(=O)N1NC1F  7.1 ± 0.5
C=C(O)N1NC1F  25.3 ± 0.5

CC(O)CC(=O)O  0.0
CC1CC(O)(O)O1  24.4 ± 0.3
CC(O)C=C(O)O  28.2 ± 0.3

C/C=C(\O)C(=N)N  0.0
C/C=C\C(N)=N\O  35.3 ± 0.5
C/C=C/C(N)=[NH+]\[O-]  50.7 ± 0.5
CC(O)C1=C(N)N1  68.2 ± 0.5
CC=C=C(N)NO  70.5 ± 0.5
CC=C=C([NH-])[NH2+]O  103.0 ± 0.5

C[C@@H]1C(=N)[C@H](Cl)C[C@@H]1C  0.0
C/C=C(\N)C(Cl)/C=C/C  18.0 ± 0.6
C=C[C@@]1(N)[C@@H](Cl)[C@@H]1CC  31.7 ± 0.6
C=C[C@@]1(N)[C@H](Cl)[C@H]1CC  32.8 ± 0.6